Calculated relative energies of isomers, kJ/mol (gas phase, electronic energies; best shapes found; machine-learned potential, ±2 kJ/mol)

isomer,energy
COC(=S)CBO,0
COC(=O)CBS,5
COBCC(O)=S,5
COC1(O)CBS1,113

isomer,energy
C=C(C)C1=CC=CC1,0
C=C(C)C1C=CC=C1,28
C[C@@]12C[C@H]3C=C[C@@H]1[C@H]32,109

isomer,energy
C=C(O)C/N=C/C,0
C=NC(C)C(=C)O,14
CC1C(=O)CN1C,23
CCN1CC(=O)C1,31
C=NC/C(O)=C\C,34
CC(O)C12CN1C2,120
CC1N2CC1(O)C2,171

isomer,energy
C=CN(CO)C(C)=O,0
C=CN1COC1(C)O,103
C=CN(CO)C(=C)O,113